Calculated relative energies of isomers, kcal/mol (gas phase, no zero-point energy; best shapes found; machine-learned potential, ±0.6 kcal/mol)

CCCC1CCNS1  0.0
CCCC(S)CC=N  1.8
CCCC(=S)CCN  2.6
CCC/C(S)=C/CN  6.2
NCCC1(S)CCC1  12.8